Calculated relative energies of isomers, kcal/mol (gas phase, no zero-point energy; best shapes found; ±0.6 kcal/mol)

C=C(F)C(CC)C(=O)F  0.0
CC[C@]1(C(=O)F)C[C@@H]1F  6.5
CC[C@]1(C(=O)F)C[C@H]1F  8.4
CCC1=C(F)COC1F  12.3
C=C(F)/C(CC)=C(/O)F  20.6